Calculated reaction energies (gas phase, electronic energies; closed-shell steps only; ±0.5 kcal/mol)

reactant: Cl[C:1]1=C[S:2][CH2:3]C1
product: Cl[C:1]1(C=[S:2])C[CH2:3]1
bonds: broken S2–C3; formed C1–C3
reaction energy: 23 kcal/mol

reactant: ClC1=C[S:1][CH2:2][CH2:3]1
product: Cl/C(C=[S:1])=[CH:3]/[CH3:2]
bonds: broken S1–C2, C3–H4; formed C2–H4
reaction energy: 15 kcal/mol

reactant: Cl[C:1]1=C[S:2][CH2:3][CH2:4]1
product: Cl[CH:1](C=[S:2])[CH:4]=[CH2:3]
bonds: broken S2–C3, C4–H5; formed C1–H5
reaction energy: 21 kcal/mol

reactant: C1S[CH:3]=[C:2]([Cl:1])[CH2:4]1
product: C1S[CH:3]([Cl:1])[CH:2]=[CH:4]1
bonds: broken Cl1–C2, C4–H5; formed Cl1–C3, C2–H5
reaction energy: 0 kcal/mol